Loss of hydrogen: 10 computed examples (gas phase, electronic energies; products apart; closed-shell steps only; machine-learned potential, ±0.5 kcal/mol)

reaction energy in kcal/mol
CC(N)([SiH3])C#N → CC1(C#N)N[SiH2]1.[H][H]: 32.2
C/N=N\CC(C)(C)C → C=N/N=C/C(C)(C)C.[H][H]: 19.7
CC(C)CC(N)([SiH3])C#N → C[C@@H]1C[SiH2][C@](N)(C#N)C1.[H][H]: 10.0
CCC(C)[SiH2]N → C[C@@H]1[C@@H](C)[SiH]1N.[H][H]: 45.3
N#CC(N)CO → N#CC(N)C=O.[H][H]: 30.4
C/N=N\CC1CO1 → C=N/N=C\C1CO1.[H][H]: 20.6
SC1CCCSC1 → S=C1CCCSC1.[H][H]: 30.5
CSN(CO)/C(N)=N/CN → CSN(CO)C(=N)/N=C/N.[H][H]: 27.3
C/N=N\CC(F)F → C=N/N=C/C(F)F.[H][H]: 22.8
C/N=N/CO → C=N/N=C/O.[H][H]: 21.0